Calculated reactions, lowest barriers found (electronic energies, gas phase; reactants and products apart; closed-shell steps only; machine-learned potential)

COCCS.N#CCN=C=O

| product | reaction energy (kcal/mol) | barrier (kcal/mol) | kind |
|---|---|---|---|
| COCCS/C(O)=N\CC#N | -7.3 ± 0.8 | 36.0 ± 0.8 | addition |
| COCCSC(=N)CN=C=O | -14.5 ± 0.8 | 48.8 ± 0.8 | addition |

---

C=CN(N)C(=O)F

| product | reaction energy (kcal/mol) | barrier (kcal/mol) | kind |
|---|---|---|---|
| C=CN1NC1(O)F | 36.5 ± 0.5 | 78.8 ± 0.5 |  |
| NN1[C@H]2CO[C@]21F | 58.7 ± 0.5 | 95.2 ± 0.5 |  |

---

C/C(C=O)=C\Cl.O=CC1=NCC1

| product | reaction energy (kcal/mol) | barrier (kcal/mol) | kind |
|---|---|---|---|
| CC1=CO[C@]2(C=O)CCN2[C@H]1Cl | -21.8 ± 0.8 | 21.8 ± 0.8 | [4+2] cycloaddition |
| C=C(C=O)[C@H](Cl)[C@]1(C=O)CCN1 | -13.7 ± 0.8 | 30.1 ± 0.9 | addition |
| C[C@](C=O)(CCl)[C@@]1(C=O)CC=N1 | -18.6 ± 0.8 | 36.8 ± 0.8 | addition |
| CC(C=O)(CCl)N1CCC1=C=O | 0.2 ± 0.8 | 47.6 ± 1.0 | addition |

---

C#CCC(=O)[SiH3]

| product | reaction energy (kcal/mol) | barrier (kcal/mol) | kind |
|---|---|---|---|
| C=C=C[SiH3].[C-]#[O+] | -8.7 ± 0.4 | 33.3 ± 0.4 | loss of carbon monoxide |
| [SiH3]c1ccco1 | -38.4 ± 0.4 | 52.5 ± 0.4 |  |
| [SiH3]C1C=C=CO1 | 32.6 ± 0.4 | 58.2 ± 0.4 |  |
| C#CCC(O)=[SiH2] | 26.4 ± 0.4 | 60.7 ± 0.5 | [1,3] hydrogen shift |
| C#C/C=C(/O)[SiH3] | 1.7 ± 0.4 | 61.4 ± 0.4 | [1,3] hydrogen shift |
| C=C=C.O=C=[SiH2] | 24.5 ± 0.4 | 63.0 ± 0.5 |  |

---

C#C[C@](S)(Br)[C@@H](C)O

| product | reaction energy (kcal/mol) | barrier (kcal/mol) | kind |
|---|---|---|---|
| C#C[C-]([SH+]Br)C(C)O | 19.3 ± 0.6 | 38.8 ± 2.1 | [1,2] shift of a group |
| Br.C#CC(=S)C(C)O | 9.7 ± 0.6 | 39.1 ± 0.6 | loss of hydrogen bromide |
| C#CC(=S)Br.CCO | 21.4 ± 0.6 | 79.0 ± 0.6 | loss of ethanol |

---

CCN(C)C(C)(N=O)ON

| product | reaction energy (kcal/mol) | barrier (kcal/mol) | kind |
|---|---|---|---|
| C=C(N=O)N(C)CC.NO | 18.3 ± 0.7 | 53.6 ± 0.7 |  |